Isomers, calculated energies in kJ/mol (electronic energies, gas phase; best shapes found; machine-learned potential, ±3 kJ/mol)

isomer,energy
S=C=CCCBr,0
SC=C=CCBr,53
BrCCC1=CS1,113

isomer,energy
C/C(CS)=N/C=O,0
C[C@@H]1N=CO[C@@H]1S,0
CC(C=S)/N=C\O,53
C[C@@H]1[C@H](S)N1C=O,73

isomer,energy
C=C(CC=O)[N+]#S1=C([O-])S1,0
S=C1OC2CC(=NO2)CS1,41
C=C1CC2OC(=S)SN1O2,43

isomer,energy
CC(COC=O)C1CCC1,0
CCC[C@@H]1OC=C[C@@H]1CO,29
O=CCC(CO)C1CCC1,58

isomer,energy
C=C1NSC(=N)N1C,0
C/N=C(/CC#N)NS,17
C/C(=N/S)N(C)C#N,42
C=C(NS)N(C)C#N,72
CN(C#N)C1(C)NS1,85
C=C1N(C)C(=N)N1S,86
C=C([N-]S)[NH+](C)C#N,296

isomer,energy
O[C@@H]1C[C@@H](CF)C=CO1,0
O=CCC(CF)CC=O,10
O=CCC(/C=C/O)CF,52

isomer,energy
C=C(C)[C@](C)(N)[C@@H](C)S,0
C=C(C(C)S)C(C)(C)N,0
C/C=C(\C)NC(C)(C)S,4
C[C@@H](S)[C@@]1(C)NC1(C)C,26
C[C@@H]1C(C)(C)[C@]1(C)NS,65

isomer,energy
O=C1N[C@@H](O)C[C@@H]1CBr,0
NC(=O)C(CBr)CC=O,23
N=C1O[C@@H](O)C[C@@H]1CBr,64
NC(=O)C(/C=C/O)CBr,67
N=C(O)C(CBr)CC=O,83
NC1=C(CBr)CC(O)O1,89
N[C@@]1(O)OC=C[C@@H]1CBr,99

isomer,energy
CN1CPC([C]N)N1,0
CN1CPC(N)[C]N1,13
CN(CP)NC#CN,58

isomer,energy
CCC(=N)CCNC=O,0
CCC(=O)CCNC=N,25
CCC1=CCNC(O)N1,53
CC[C@@]12CCN[C@@H](N1)O2,113